Calculated reaction energies (electronic energies, gas phase; products apart; ±1.2 kJ/mol)

reaction, reaction energy (kJ/mol)
C=C=C(C=C)CC >> C=C1CC=C1CC  -16
C=C=C(C=C)CC >> C#C/C(=C\C)CC  -3
C=C=C(C=C)CC >> C#C.CC#CCC  166
C=C=C(C=C)CC >> C=C1/C(=C/C)C1C  61